Computed reactions and their energies (gas phase, no zero-point energy; reactants and products apart; closed-shell steps only; machine-learned potential, ±2 kJ/mol)

Start: CCC(F)(C=O)/C(S)=N\C
* CCC(F)(C=O)C(=S)NC, ΔE -84 kJ/mol

* * *

Start: N=CCOON.NC[SiH]1CO1
* NOOC[C@H](N)NC[Si@@H]1CO1, ΔE -74 kJ/mol

* * *

Start: NC1(O)[SiH2]CC=C1C=S
* NC(=O)[SiH2]CC=C=CS, ΔE 41 kJ/mol
* N.O=C1[SiH2]CC=C1C=S, ΔE 42 kJ/mol
* [NH3+]C1(O)[SiH2]C=C/C1=C\[S-], ΔE 129 kJ/mol
* [NH2+]=C1[SiH2]CC=C1C(O)[S-], ΔE 97 kJ/mol
* NC1=[SiH]CC=C1C=S.O, ΔE 105 kJ/mol
* N[C@]12O[C@@]1(C=S)CC[SiH2]2, ΔE 52 kJ/mol

* * *

Start: C#C/C(=C\C)C(=C)C(C)=O
* C#CC1=C(C(C)=O)CC1C, ΔE 14 kJ/mol
* C=C1CC(=O)C(=C)/C1=C/C, ΔE -123 kJ/mol
* C=C=C(C)OC=C=C=CC, ΔE 193 kJ/mol
* C=C1C2=C=CO[C@]1(C)[C@@H]2C, ΔE 241 kJ/mol

* * *

Start: CCN(C#CO)CCl
* C=C.OC=C=NCCl, ΔE 52 kJ/mol
* OC1[C]N(CCl)CC1, ΔE -58 kJ/mol
* C/C=[N+](\[C-]=C\O)CCl, ΔE 61 kJ/mol
* CC[N+](=C=C[O-])CCl, ΔE -18 kJ/mol

* * *

Start: O=C1CCOC1CP
* C=CC(=O)C(O)CP, ΔE 31 kJ/mol
* OC1=C(CP)OCC1, ΔE 50 kJ/mol
* C1C[C@H]2OPC[C@@H]2O1, ΔE -12 kJ/mol
* C=P.O=C1CCOC1, ΔE 118 kJ/mol
* O[C@]12CCO[C@H]1CP2, ΔE 34 kJ/mol
* C1C[C@H]2OPC[C@H]2O1, ΔE -68 kJ/mol
* OC1=CCOC1CP, ΔE 50 kJ/mol
* CCOC1CPC1=O, ΔE 53 kJ/mol
* O=C[C@H]1CO[C@@H]1CP, ΔE 100 kJ/mol